Calculated reactions, lowest barriers found (electronic energies, gas phase; products apart; closed-shell steps only)

Reactant: CC=C=C=CCF
Product: C=CC#CCCF
Barrier: 63.2 ± 0.5 kcal/mol
Reaction energy: -9.3 ± 0.5 kcal/mol

Reactant: CC=C=C=CCF
Product: C=C=C=C=CC.F
Barrier: 73.6 ± 0.5 kcal/mol
Reaction energy: 18.6 ± 0.5 kcal/mol

Reactant: CC=C=C=CCF
Product: C/C=C(\F)C1=CC1
Barrier: 76.1 ± 0.5 kcal/mol
Reaction energy: 6.3 ± 0.5 kcal/mol

Reactant: CC=C=C=CCF
Product: C#C/C(C)=C\CF
Barrier: 87.7 ± 2.1 kcal/mol
Reaction energy: -9.1 ± 0.5 kcal/mol

* * *

Reactant: C/C=C1\NC=NC1=O
Product: C=Cc1[nH]cnc1O
Barrier: 69.3 ± 0.6 kcal/mol
Reaction energy: 0.5 ± 0.6 kcal/mol

Reactant: C/C=C1\NC=NC1=O
Product: CCC1=NC=NC1=O
Barrier: 74.3 ± 0.6 kcal/mol
Reaction energy: 10.6 ± 0.6 kcal/mol

Reactant: C/C=C1\NC=NC1=O
Product: C/C=C\N=C/N=C=O
Barrier: 74.3 ± 0.6 kcal/mol
Reaction energy: 11.5 ± 0.6 kcal/mol

Reactant: C/C=C1\NC=NC1=O
Product: C/C=C1\N=CN=C1O
Barrier: 116.6 ± 0.6 kcal/mol
Reaction energy: 4.2 ± 0.6 kcal/mol